Lowest calculated barriers found (electronic energies, gas phase; products apart; closed-shell steps only; machine-learned potential)

From C[C@@H]1O[C@@H]1SC(=N)CBr

| product | barrier (kcal/mol) | reaction energy (kcal/mol) |
|---|---|---|
| CC(C=O)SC(=N)CBr | 49.1 ± 0.6 | -20.4 ± 0.6 |
| CC(=O)CSC(=N)CBr | 54.6 ± 2.1 | -27.6 ± 0.6 |
| CC(C=O)NC(=S)CBr | 56.3 ± 0.6 | -31.6 ± 0.6 |
| CCC(=O)SC(=N)CBr | 60.8 ± 2.1 | -28.7 ± 0.6 |
| C=CC(O)SC(=N)CBr | 62.5 ± 0.6 | -12.3 ± 0.6 |
| CBr.C[C@@H]1O[C@@H]1SC#N | 101.8 ± 0.7 | 13.3 ± 0.6 |

From C=CC(O)C=C(C)C

| product | barrier (kcal/mol) | reaction energy (kcal/mol) |
|---|---|---|
| C=C(C)[C@@H]1[C@H](C)[C@H]1O | 41.1 ± 0.4 | 5.7 ± 0.3 |
| C=C(C)[C@@H]1[C@H](C)[C@@H]1O | 43.3 ± 0.4 | 7.8 ± 0.3 |
| CC(C)=CC1(O)CC1 | 66.3 ± 0.3 | 4.8 ± 0.3 |
| C#C.CC(C)/C=C\O | 75.8 ± 0.3 | 37.1 ± 0.3 |
| C=C(C)C.C=CC=O | 79.6 ± 0.3 | 10.2 ± 0.3 |
| C=C.CC(C)=CC=O | 87.0 ± 0.3 | 10.8 ± 0.3 |

From N[C@@H]1C(=O)[C@H]2C[C@@H]1[C@@H]2Br

| product | barrier (kcal/mol) | reaction energy (kcal/mol) |
|---|---|---|
| O[C@]12N[C@H]1[C@@H]1C[C@H]2[C@H]1Br | 71.2 ± 2.1 | 33.1 ± 0.6 |

From O=C(C#CCF)CCF

| product | barrier (kcal/mol) | reaction energy (kcal/mol) |
|---|---|---|
| C=CF.O=C=C=CCF | 55.0 ± 0.6 | 28.3 ± 0.6 |
| OC(=C=C=CF)CCF | 61.5 ± 0.6 | 16.5 ± 0.6 |
| O=C1C(CF)=C1CCF | 67.2 ± 0.6 | 5.7 ± 0.6 |
| C=C=C(F)C(=O)CCF | 67.2 ± 0.6 | -1.4 ± 0.6 |
| O/C(C#CCF)=C/CF | 67.5 ± 0.6 | 8.4 ± 0.6 |
| O/C(C#CCF)=C\CF | 70.5 ± 0.6 | 8.3 ± 0.6 |

From C=C(C#CCNO)OC

| product | barrier (kcal/mol) | reaction energy (kcal/mol) |
|---|---|---|
| C=C=C=CCNO.C=O | 56.9 ± 0.7 | 21.8 ± 0.7 |
| C=C(C#CC=N)OC.O | 60.5 ± 0.6 | -25.9 ± 0.6 |
| C=C(/C=C1\CNO1)OC | 80.2 ± 0.7 | -10.8 ± 0.6 |

From CC1=NC=C=CC1

| product | barrier (kcal/mol) | reaction energy (kcal/mol) |
|---|---|---|
| C#C/C=N\C(=C)C | 26.4 ± 0.5 | -6.0 ± 0.5 |
| Cc1ccccn1 | 38.5 ± 0.5 | -74.9 ± 0.5 |
| CC1CC#CC=N1 | 53.3 ± 0.5 | 13.3 ± 0.5 |
| CC12CC=C1C=N2 | 53.5 ± 0.7 | 24.7 ± 0.5 |
| C=C1CC=C=CN1 | 65.6 ± 0.5 | -0.6 ± 0.5 |